Easiest reactions found, calculated (electronic energies, gas phase; reactants and products apart; ±3 kJ/mol)

product, barrier, reaction energy (kJ/mol)

C#CC1(F)CN1.[C-]#[N+]C(=O)Cl
C#CC1(F)CN1C(=O)Cl.[C-]#[NH+]	118	-51
C#CC1(F)CN1[C]/N=C(\O)Cl	134	41

* * *

OB(O)[C@@H]1C=C[C@H](F)C=C1
OB(O)C1=C[C@H]2[C@@H](F)[C@H]2C1	220	60
OB(O)[C@H]1[C@H]2C=C(F)C[C@H]21	319	54
OB1O[C@H]2C[C@@H]1C=C[C@H]2F	388	7

* * *

C[C@]1(O)OC[C@H](Br)[SiH2]1
CC(=O)[SiH2]C(Br)CO	187	11
C[C@]1(O)OCC[Si@@H]1Br	226	-160
Br.CC1(O)OC=C[SiH2]1	245	57
C=C(O)[SiH2]C(Br)CO	247	34
CC1=[SiH]C(Br)CO1.O	256	156
C.O=C1OCC(Br)[SiH2]1	363	9